Lowest calculated barriers found (gas phase, no zero-point energy; ±0.5 kcal/mol)

{
  "reactant": "CCc1cc[nH]n1",
  "reactions_kcal_mol": [
    {
      "product": "CCc1ccn[nH]1",
      "reaction_energy": 0.4,
      "barrier": 49.9,
      "type": "[1,5] hydrogen shift"
    },
    {
      "product": "CCC1=CCN=N1",
      "reaction_energy": 25.5,
      "barrier": 53.7,
      "type": "[1,5] hydrogen shift"
    },
    {
      "product": "CCC1=NN[C]C1",
      "reaction_energy": 48.2,
      "barrier": 68.1,
      "type": "[1,2] hydrogen shift"
    },
    {
      "product": "CCC1=N[NH2+][C-]=C1",
      "reaction_energy": 68.1,
      "barrier": 87.5,
      "type": "[1,2] hydrogen shift"
    }
  ]
}